Calculated relative energies of isomers, kJ/mol (gas phase, no zero-point energy; best shapes found; ±2 kJ/mol)

CC1=NC(=O)NC1Cl < CC1(Cl)C=NC(O)=N1 < CC(Cl)(C=N)N=C=O < C/C(C=N)=N\C(=O)Cl < C/C(Cl)=C/NOC#N
0, 64, 66, 90, 340